Computed activation energies (electronic energies, gas phase; relative to separate molecules; closed-shell steps only; machine-learned potential)

C=C(O)N(C)C(N)/C(C)=C/C

| product | barrier (kcal/mol) |
|---|---|
| C/C=C(\C)C(N)N(C)C(C)=O | 43.5 ± 0.8 |
| C/C=C(\C)C=N.C=C(O)NC | 52.5 ± 0.8 |
| C/C=C\C.C=C(O)N(C)C=N | 87.0 ± 0.8 |

CS[C@@H]1C[C@H]1S.NC(=S)CO

| product | barrier (kcal/mol) |
|---|---|
| CS[C@@H]1C[C@H]1S[C@@](N)(S)CO | 29.3 ± 0.8 |
| CS[C@@H]1C[C@H]1S[C@@]([NH3+])([S-])CO | 35.6 ± 0.8 |
| CO.CS[C@@H]1C[C@H]1SC(N)=S | 76.7 ± 0.8 |

C=C1OC1(F)N=C=O

| product | barrier (kcal/mol) |
|---|---|
| C=C1OC(=O)N=C1F | 20.3 ± 0.6 |
| C=C1O/C1=N/C(=O)F | 44.8 ± 0.6 |
| C=C(F)C(=O)N=C=O | 54.0 ± 0.6 |
| C=C(N=C=O)C(=O)F | 55.1 ± 0.6 |

CCC1=C(F)C(N)(O)CO1

| product | barrier (kcal/mol) |
|---|---|
| CCC1=C(F)C(=O)CO1.N | 40.8 ± 0.7 |
| CCC1=C(F)C(=N)CO1.O | 45.9 ± 0.7 |
| CC/C(=C\F)OCC(N)=O | 66.9 ± 0.7 |
| CC/C(OC)=C(\F)C(N)=O | 67.2 ± 0.8 |

Cl[C@]12CN[C@H](C1)C2

| product | barrier (kcal/mol) |
|---|---|
| C=CNCC(=C)Cl | 51.7 ± 2.1 |
| CC1(Cl)C[C]NC1 | 61.5 ± 0.5 |
| CC1(Cl)C=[NH+][CH-]C1 | 69.4 ± 0.5 |
| Cl[C@@]12[CH-][C@@H](C1)[NH2+]C2 | 74.4 ± 0.5 |
| CC1(Cl)CC=NC1 | 89.2 ± 0.5 |

O=C(Cl)N1NCCC1CO

| product | barrier (kcal/mol) |
|---|---|
| Cl.O=C1OCC2CCNN12 | 36.7 ± 0.7 |
| C=C1CCNN1C(=O)Cl.O | 69.3 ± 0.7 |
| N=CCC(CO)/N=C(\O)Cl | 71.1 ± 0.7 |
| O=C(Cl)NNCC/C=C/O | 78.3 ± 0.7 |
| O=C(Cl)N1[NH2+]CC[C-]1CO | 83.6 ± 0.7 |
| N=CCC(CO)/N=C(/O)Cl | 90.6 ± 0.8 |

C/N=N\CCS.C1=CN=CC1

| product | barrier (kcal/mol) |
|---|---|
| CN1[C@@H]2C=N[C@@H](C2)N1CCS | 14.4 ± 0.8 |
| CN(/N=C/CS)C1CC=CN1 | 28.6 ± 0.8 |
| CN(/N=C/CS)N1C=CCC1 | 41.7 ± 0.8 |
| C/N=N\C[C@@H](S)[C@@H]1C=NCC1 | 51.4 ± 2.2 |
| C/N=N\CC=[SH+].C1=C[N-]CC1 | 51.9 ± 2.1 |

COc1ccc(C(CO)CO)cc1

| product | barrier (kcal/mol) |
|---|---|
| C=O.COc1ccc(CCO)cc1 | 95.3 ± 0.5 |